Isomers by computed energy, kcal/mol (gas phase, electronic energies; best shapes found; from a machine-learned potential, ±0.7 kcal/mol)

| isomer | energy |
|---|---|
| O=C1CCC(Br)N1 | 0.0 |
| OC1=NC(Br)CC1 | 12.6 |
| OC1=CCC(Br)N1 | 25.6 |
| N=C(Br)CCC=O | 28.9 |
| NC(Br)CC=C=O | 32.1 |

| isomer | energy |
|---|---|
| CC(C)(C)C1CCC(=O)N1 | 0.0 |
| CC(C)(C)C1CCC(O)=N1 | 11.3 |
| CCC(N=C=O)C(C)(C)C | 11.7 |
| CCC(=O)/N=C\C(C)(C)C | 24.2 |
| CC(C)(C)C(=N)CCC=O | 28.0 |
| CC(C)(C)C(N)CC=C=O | 38.0 |

| isomer | energy |
|---|---|
| C[C@@]1(O)C=CCCS[C@]1(O)Cl | 0.0 |
| CC(O)(/C=C\CCS)C(=O)Cl | 2.1 |
| CC(=O)/C=C\CCSC(O)Cl | 6.7 |
| C[C@@]12O[C@@H]1CCCS[C@]2(O)Cl | 12.6 |

| isomer | energy |
|---|---|
| O=C=C=C1OC=CS1 | 0.0 |
| O=C1C#COC=CS1 | 42.1 |
| O=C=C=C(O)[S+]1[C-]=C1 | 68.0 |

| isomer | energy |
|---|---|
| O=C1CCC(C(F)(F)F)N1 | 0.0 |
| O=C1CCC(F)(F)C(F)N1 | 5.6 |
| OC1=NC(C(F)(F)F)CC1 | 10.8 |
| CCC(N=C=O)C(F)(F)F | 13.0 |
| OC1=CCC(C(F)(F)F)N1 | 26.6 |
| CCC(=O)/N=C/C(F)(F)F | 31.3 |
| N=C(CCC=O)C(F)(F)F | 32.5 |
| NC(CC=C=O)C(F)(F)F | 34.7 |
| N[C@@H]([C@H]1CC1=O)C(F)(F)F | 54.8 |

| isomer | energy |
|---|---|
| CSC(C)(O)C(N)=O | 0.0 |
| CSC(C)(O)C(=N)O | 16.0 |
| CSCC(O)C(=N)O | 17.1 |